Computed reactions, easiest found (electronic energies, gas phase; reactants and products apart; closed-shell steps only; machine-learned potential)

Start: N[C@@]1(S)CC[C@@H]1O

| product | barrier (eV) | reaction energy (eV) | kind |
|---|---|---|---|
| [NH3+][C@@]1([S-])CC[C@@H]1O | 1.27 ± 0.02 | +0.74 ± 0.02 | [1,3] hydrogen shift |
| CCC(O)C(N)=S | 2.53 ± 0.02 | -0.96 ± 0.02 |  |
| NC(=S)CC[CH-][OH2+] | 2.76 ± 0.02 | +2.56 ± 0.02 |  |
| NC(S)CCC=O | 3.35 ± 0.02 | -0.39 ± 0.02 |  |
| NC1(S)C=CC1.O | 3.48 ± 0.02 | +0.93 ± 0.02 | loss of water |

Start: BC(C)/C=N/N.C#CC(=O)NS

| product | barrier (eV) | reaction energy (eV) | kind |
|---|---|---|---|
| CC(B/C=C/C(=O)NS)/C=N/N | -0.05 ± 0.04 | -2.37 ± 0.04 | addition |
| C#CC1(NS)[OH+][BH2-]C(C)=CN1N | 0.96 ± 0.04 | -0.32 ± 0.04 |  |

Start: C=C1CC=C1O.NC(=O)C1CS1

| product | barrier (eV) | reaction energy (eV) | kind |
|---|---|---|---|
| C=C1C[C@@H]([C@@](N)(O)[C@@H]2CS2)C1=O | 1.03 ± 0.04 | -0.66 ± 0.04 | addition |
| N=C(OC[C@@H]1CC=C1O)[C@@H]1CS1 | 2.04 ± 0.04 | -0.11 ± 0.04 | addition |
| CC1(O/C(N)=C2\CS2)CC=C1O | 2.25 ± 0.04 | +0.74 ± 0.04 | addition |
| C=C1C=C[C@@]1(O)O[C@@H](N)[C@@H]1CS1 | 2.51 ± 0.04 | +0.54 ± 0.04 | addition |

Start: O[C@@]1(Cl)O[C@H]2C[C@@H]1C2

| product | barrier (eV) | reaction energy (eV) | kind |
|---|---|---|---|
| Cl.O=C1O[C@H]2C[C@@H]1C2 | 0.83 ± 0.03 | -0.07 ± 0.02 | loss of hydrogen chloride |
| O=C(Cl)[C@H]1C[C@@H](O)C1 | 1.76 ± 0.02 | -0.49 ± 0.02 |  |
| OC(O)(Cl)C1C=CC1 | 3.08 ± 0.02 | +0.12 ± 0.02 |  |
| O=C(Cl)OC1CCC1 | 3.70 ± 0.02 | -0.60 ± 0.03 |  |

Start: C=C=CC(N)O

| product | barrier (eV) | reaction energy (eV) | kind |
|---|---|---|---|
| C=C=CC=O.N | 1.79 ± 0.02 | +0.27 ± 0.02 | loss of ammonia |
| C#CC.NC=O | 1.82 ± 0.02 | -0.07 ± 0.02 |  |
| C=C=CC=N.O | 2.33 ± 0.02 | +0.38 ± 0.02 | loss of water |
| C=C=C.NC=O | 2.60 ± 0.02 | -0.01 ± 0.02 |  |
| C#C/C=C/N.O | 2.73 ± 0.02 | +0.46 ± 0.02 | loss of water |
| C=C=C=CN.O | 2.74 ± 0.02 | +0.86 ± 0.02 | loss of water |

Start: [O-]C1=C=[N+]=CN1

| product | barrier (eV) | reaction energy (eV) | kind |
|---|---|---|---|
| N=CN=C=C=O | 0.07 ± 0.09 | -0.44 ± 0.09 | ring opening |
| OC1=C=NC=N1 | 2.37 ± 0.09 | +0.53 ± 0.09 | [1,3] hydrogen shift |

Start: C[C@@H]1[C@H](C)[C@H]1[C@@H](C)S

| product | barrier (eV) | reaction energy (eV) | kind |
|---|---|---|---|
| CC[C@H](C)[C@@H]1S[C@@H]1C | 2.48 ± 0.02 | -0.44 ± 0.02 |  |

Start: CCc1c[nH]c(C)c1O

| product | barrier (eV) | reaction energy (eV) | kind |
|---|---|---|---|
| CCC1=C(O)C(C)=NC1 | 1.91 ± 0.03 | +0.30 ± 0.03 | [1,5] hydrogen shift |
| CCC1=C(O)C(C)N=C1 | 1.98 ± 0.03 | +0.37 ± 0.03 | [1,5] hydrogen shift |
| CCC1=CNC(C)C1=O | 2.92 ± 0.03 | -0.07 ± 0.03 |  |